Computed reactant, transition state and product (gas phase, electronic energies; from a machine-learned potential, ±3 kJ/mol)

C[Si](C)(C)C1CNC1=O → C=C[Si](C)(C)C.N=C=O (retro-[2+2] cycloaddition)

Start (Å)
O 1.98 -1.09 -1.86
C 1.86 -0.20 -1.07
N 2.24 1.12 -1.09
C 1.68 1.45 0.22
C 1.20 -0.03 0.31
Si -0.66 -0.36 0.27
C -0.91 -2.19 0.06
C -1.41 0.25 1.87
C -1.38 0.57 -1.18
H 2.65 1.68 -1.82
H 2.42 1.73 0.96
H 0.89 2.20 0.18
H 1.69 -0.61 1.08
H -0.53 -2.74 0.92
H -1.96 -2.44 -0.06
H -0.37 -2.54 -0.82
H -0.95 -0.24 2.73
H -1.27 1.33 1.99
H -2.48 0.05 1.90
H -1.21 1.65 -1.10
H -0.94 0.23 -2.12
H -2.46 0.41 -1.23

Saddle point (Å), 218 kJ/mol above the start
O 1.70 -1.03 -1.75
C 1.84 0.03 -1.24
N 2.34 1.22 -1.44
C 1.58 1.42 0.62
C 1.16 0.10 0.50
Si -0.66 -0.33 0.31
C -0.79 -2.17 0.08
C -1.55 0.19 1.87
C -1.36 0.60 -1.15
H 2.75 1.27 -2.37
H 2.53 1.69 1.07
H 0.95 2.25 0.32
H 1.80 -0.63 0.99
H -0.40 -2.70 0.95
H -1.84 -2.47 -0.05
H -0.23 -2.49 -0.80
H -1.14 -0.30 2.75
H -1.48 1.27 2.03
H -2.61 -0.06 1.82
H -1.18 1.67 -1.07
H -0.91 0.26 -2.08
H -2.44 0.44 -1.22

Product (Å), 44 kJ/mol from the start
O 1.57 -0.98 -2.34
C 2.07 0.04 -2.59
N 2.57 1.15 -2.70
C 1.68 1.24 0.58
C 1.04 0.19 1.10
Si -0.71 -0.29 0.68
C -0.77 -2.09 0.20
C -1.79 -0.02 2.19
C -1.32 0.78 -0.72
H 2.98 1.49 -3.55
H 2.70 1.50 0.85
H 1.21 1.89 -0.15
H 1.59 -0.41 1.82
H -0.42 -2.72 1.02
H -1.79 -2.39 -0.05
H -0.13 -2.28 -0.67
H -1.42 -0.61 3.04
H -1.79 1.03 2.49
H -2.82 -0.32 1.99
H -1.28 1.84 -0.47
H -0.74 0.63 -1.62
H -2.36 0.54 -0.96

Changing bonds at start, saddle and product (Å; atoms numbered as listed): C2–C5 1.54, 1.87, 3.83; N3–C4 1.46, 2.20, 3.39